Lowest calculated barriers found (gas phase, no zero-point energy; products in contact; from a machine-learned potential, ±1.2 kJ/mol)

reactant: C/C(=C\[O-])C(=O)O
product: C/C(C=O)=C(/[O-])O
barrier: 111 kJ/mol
reaction energy: 5 kJ/mol

reactant: C/C(=C\[O-])C(=O)O
product: CC(=C=O)C([O-])O
barrier: 236 kJ/mol
reaction energy: 190 kJ/mol

reactant: C/C(=C\[O-])C(=O)O
product: O.O=C1C/C1=C\[O-]
barrier: 287 kJ/mol
reaction energy: 197 kJ/mol